Addition, calculated (gas phase, electronic energies; relative to separate molecules; machine-learned potential)

reaction energy, barrier in kcal/mol
C=CC(=C)C.CCCl → C/C=C(/C)CC(C)Cl: -23.2 ± 0.6, 52.0 ± 2.1
Br.CC(Cl)Cc1ccccc1 → C[C@@H](Cl)CC1=CC[C@H](Br)C=C1: 12.8 ± 0.8, 43.5 ± 0.9
C=CN(C)C.CC(Cl)C(=O)O → CC(Cl)C(=O)OCCN(C)C: -9.9 ± 0.8, 52.4 ± 0.8
C=[N+](C)[O-].CC(Cl)c1ccc(F)cc1 → CN(O)CC(C)(Cl)c1ccc(F)cc1: -19.8 ± 1.0, 43.2 ± 1.0
C=CC(=C)OC.SCCCl → CO/C(C)=C/CC(Cl)CS: -21.3 ± 0.7, 54.2 ± 2.1
C/C(O)=C(\N)Cl.CC1C(F)=C1Cl → C[C@@H]1[C@H](F)[C@@]1(Cl)[C@](C)(O)C(=N)Cl: -56.3 ± 0.8, 23.5 ± 0.8